Loss of hydrogen, calculated (gas phase, electronic energies; closed-shell steps only; ±0.5 kcal/mol)

(barrier; kcal/mol)
C=C([SiH3])[C@H](C)[C@@H](C)O>>C=C1[SiH2]O[C@H](C)[C@H]1C.[H][H]  39.5
CNC#CCN>>CN=C=C=CN.[H][H]  80.5
COCC(=N)CF>>FCC1=NCOC1.[H][H]  114.3
C/N=C(\O)C(C)(N)CS>>C=NC(=O)C(C)(N)CS.[H][H]  58.1
ClCC1=CNSC1>>ClCc1cnsc1.[H][H]  66.1
CCC1=C(Cl)C1C#N>>C/C=C1C(Cl)=C\1C#N.[H][H]  80.4
C[BH2-]/[NH+]=C/CS(C)(=O)=O>>CBN=CCS(C)(=O)=O.[H][H]  45.8
C1COCN=N1>>C1=NN=COC1.[H][H]  58.4
[BH3-]/[O+]=C\CC(=C)C>>BO/C=C/C(=C)C.[H][H]  21.8
CCN/C(F)=C(\C)Br>>C=C(Br)/C(F)=N/CC.[H][H]  62.9
CC/C(O)=C(\F)PC>>CCC(=O)/C(F)=P/C.[H][H]  53.3
CC(=N)NC=O>>CC(=N)N=C=O.[H][H]  87.0